Calculated reactions (electronic energies, gas phase; relative to separate molecules)

reaction, barrier (kJ/mol)
C=CC1=CC(CC)=CC1>>C=CC1C=CC(CC)=C1,143 ± 2
C=CC1=CC(CC)=CC1>>C/C=C1\C=CC(CC)=C1,328 ± 2
C=CC1=CC(CC)=CC1>>C=C=C1C=C(CC)CC1,372 ± 2
C=CC1=CC(CC)=CC1>>CCC1=CC2=CCC1C2,393 ± 2
FC(CS)CCl.O=NC1C=C1O>>[O-]/N=C/C(O)=C/[SH+]CC(F)CCl,126 ± 4
FC(CS)CCl.O=NC1C=C1O>>OC1=C[C@@H]1N(O)SC[C@H](F)CCl,162 ± 9
FC(CS)CCl.O=NC1C=C1O>>O=N[C@@H]1C[C@@]1(O)SC[C@H](F)CCl,167 ± 4
N/C=N/[C@@H]1N[C@@]1(Cl)CBr>>N=C(/C=N\C(N)Cl)CBr,111 ± 3
N/C=N/[C@@H]1N[C@@]1(Cl)CBr>>C=C(Cl)/[NH+]=C/N=C/N.[Br-],144 ± 3
N/C=N/[C@@H]1N[C@@]1(Cl)CBr>>N=C(CBr)C(Cl)/N=C/N,176 ± 3
N/C=N/[C@@H]1N[C@@]1(Cl)CBr>>N/C=N/[CH-]/[NH+]=C(/Cl)CBr,188 ± 3
N/C=N/[C@@H]1N[C@@]1(Cl)CBr>>Cl.N/C=N/C1N=C1CBr,197 ± 3
N/C=N/[C@@H]1N[C@@]1(Cl)CBr>>N=CN[C@@H]1N[C@@]1(Cl)CBr,203 ± 3